Computed reactions and barriers (electronic energies, gas phase; relative to the pair in contact; products in contact; from a machine-learned potential)

reactant: C[O+:4]=[CH2:3].ClC[CH2:1][Cl:2]
product: C[O+:4]([CH2:1]CCl)[CH2:3][Cl:2]
bonds: broken C1–Cl2; formed C1–O4, Cl2–C3
barrier: 1.73 ± 0.02 eV
reaction energy: -0.03 ± 0.02 eV

reactant: C[O+:3]=[CH2:2].ClC[CH2:1]Cl
product: C[OH+:3][CH2:2][CH:1](Cl)CCl
bonds: broken C1–H4; formed C1–C2, H4–O3
barrier: 2.67 ± 0.02 eV
reaction energy: -0.56 ± 0.02 eV

reactant: C=[O+:2][CH3:3].ClCc1ccc[o:1]1
product: C=[O:2].ClCc1ccc[o+:1]1[CH3:3]
bonds: broken O2–C3; formed O1–C3
barrier: 1.16 ± 0.03 eV
reaction energy: +0.75 ± 0.03 eV

reactant: C[O+:4]=[CH2:3].[CH3:1][Cl:2]
product: C[O+:4]([CH3:1])[CH2:3][Cl:2]
bonds: broken C1–Cl2; formed C1–O4, Cl2–C3
barrier: 1.91 ± 0.02 eV
reaction energy: -0.20 ± 0.02 eV

reactant: C[O+]=[CH2:3].[CH3:1][Cl:2]
product: C/[O+]=[CH:3]\[Cl:2].[CH4:1]
bonds: broken C1–Cl2, C3–H4; formed C1–H4, Cl2–C3
barrier: 2.73 ± 0.02 eV
reaction energy: 0.00 ± 0.02 eV

reactant: F[CH2:1][Cl:2].O=N[O-:3]
product: O=N[O:3][CH2:1]F.[Cl-:2]
bonds: broken C1–Cl2; formed C1–O3
barrier: 0.65 ± 0.02 eV
reaction energy: -0.58 ± 0.02 eV

reactant: F[CH2:1][Cl:2].O=[N:3][O-]
product: O=[N+:3]([O-])[CH2:1]F.[Cl-:2]
bonds: broken C1–Cl2; formed C1–N3
barrier: 0.68 ± 0.02 eV
reaction energy: -0.52 ± 0.02 eV

reactant: Cl[CH2:1][F:2].[O-]N=[O:3]
product: O=N[O:3][CH2:1]Cl.[F-:2]
bonds: broken C1–F2; formed C1–O3
barrier: 1.42 ± 0.02 eV
reaction energy: +0.56 ± 0.02 eV

reactant: [O-]N=[O:3].c1ccc(O[CH2:1][Cl:2])cc1
product: O=N[O:3][CH2:1]Oc1ccccc1.[Cl-:2]
bonds: broken C1–Cl2; formed C1–O3
barrier: 0.60 ± 0.04 eV
reaction energy: -0.39 ± 0.04 eV

reactant: [O-]N=[O:5].c1cc[c:4]([O:3][CH2:1][Cl:2])cc1
product: O=N[O:5][c:4]1ccccc1.[CH2:1]=[O:3].[Cl-:2]
bonds: broken C1–Cl2, O3–C4; formed C4–O5
barrier: 1.73 ± 0.04 eV
reaction energy: +0.04 ± 0.04 eV

reactant: ClCOc1ccc[cH:2][cH:1]1.[O-][N:4]=[O:3]
product: [O-]\[N:4]=[CH:2]/C=C\C=C(\OCCl)[CH:1]=[O:3]
bonds: broken C1–C2, O3–N4; formed C1–O3, C2–N4
barrier: 5.18 ± 0.04 eV
reaction energy: +0.98 ± 0.04 eV

reactant: FC(F)(F)O[CH2:1]Cl.O=[N+:2]=O
product: FC(F)(F)/[O+]=[CH:1]/Cl.O=[NH+:2][O-]
bonds: broken C1–H3; formed H3–N2
barrier: 1.43 ± 0.03 eV
reaction energy: +0.17 ± 0.03 eV

reactant: C[C:3](C)([CH2:1][Cl:2])[CH3:4].O=[N+:5]=O
product: C[C+:3](C)[CH2:1][CH3:4].O=[N+:5]([O-])[Cl:2]
bonds: broken C1–Cl2, C3–C4; formed C1–C4, Cl2–N5
barrier: 0.58 ± 0.03 eV
reaction energy: -0.22 ± 0.03 eV

reactant: O=[N+:3]=O.O[CH2:1][Cl:2]
product: O=[N+:3]([O-])[Cl:2].[OH+]=[CH2:1]
bonds: broken C1–Cl2; formed Cl2–N3
barrier: 0.64 ± 0.02 eV
reaction energy: +0.52 ± 0.02 eV

reactant: O=[N+:3]=[O:4].O[CH2:1][Cl:2]
product: [Cl:2][O-:4].[O+]#[N:3].[OH+]=[CH2:1]
bonds: broken C1–Cl2, N3–O4; formed Cl2–O4
barrier: 1.21 ± 0.02 eV
reaction energy: +0.82 ± 0.02 eV

reactant: ClC[OH:1].O=[N+:2]=[O:3]
product: O=[N+:2]([O:1]CCl)[OH:3]
bonds: broken O1–H4; formed O1–N2, H4–O3
barrier: 2.16 ± 0.02 eV
reaction energy: +0.55 ± 0.02 eV

reactant: Fc1c[cH:1]c(CCl)c[cH:2]1.O=[N+:4]=[O:3]
product: O=[N+:4]1[C@H:1]2C=C(F)[C@H:2](C=C2CCl)[O:3]1
bonds: formed C1–N4, C2–O3
barrier: 0.76 ± 0.04 eV
reaction energy: +0.35 ± 0.04 eV

reactant: Cl[CH3:1].O=[N+:2]=O
product: Cl[CH2+:1].O=[NH+:2][O-]
bonds: broken C1–H3; formed H3–N2
barrier: 1.59 ± 0.02 eV
reaction energy: +1.02 ± 0.02 eV

reactant: O=[N+:4]=[O:3].[CH3:1][Cl:2]
product: O=[N+:4]([Cl:2])[O:3][CH3:1]
bonds: broken C1–Cl2; formed C1–O3, Cl2–N4
barrier: 2.28 ± 0.02 eV
reaction energy: +0.26 ± 0.02 eV

reactant: NC([CH2:1][Cl:2])=[O:3].O=[N+:4]=O
product: O=[N+:4]([O-])[Cl:2].[NH2+]=C1[CH2:1][O:3]1
bonds: broken C1–Cl2; formed C1–O3, Cl2–N4
barrier: 0.79 ± 0.02 eV
reaction energy: +0.32 ± 0.03 eV

reactant: F[CH:3]([CH2:1][Cl:2])[F:4].[CH2:5]=[OH+:6]
product: F[CH:3]([CH2:1][F:4])[OH+:6][CH2:5][Cl:2]
bonds: broken C1–Cl2, C3–F4; formed C1–F4, Cl2–C5, C3–O6
barrier: 1.77 ± 0.02 eV
reaction energy: +0.10 ± 0.02 eV